Easiest reactions found, calculated (gas phase, no zero-point energy; products apart)

Reactant: C=C(F)[C@@]1(O)C[C@@H]1F
Product: OC1=C(F)CCC1F
Barrier: 47.0 ± 2.1 kcal/mol
Reaction energy: -28.5 ± 0.6 kcal/mol

Reactant: C=C(F)[C@@]1(O)C[C@@H]1F
Product: C=C(F)C(=O)C(C)F
Barrier: 51.4 ± 0.6 kcal/mol
Reaction energy: -21.8 ± 0.6 kcal/mol

Reactant: C=C(F)[C@@]1(O)C[C@@H]1F
Product: C=C(F)/C(O)=C(\C)F
Barrier: 61.6 ± 2.1 kcal/mol
Reaction energy: -15.1 ± 0.6 kcal/mol

Reactant: C=C(F)[C@@]1(O)C[C@@H]1F
Product: C=C(F)C1(O)C=C1.F
Barrier: 75.2 ± 0.6 kcal/mol
Reaction energy: 30.4 ± 0.6 kcal/mol

Reactant: O[C@@H]1C[C@@H]2C[C@@H]2CN1
Product: NC[C@H]1C[C@H]1CC=O
Barrier: 45.7 ± 0.6 kcal/mol
Reaction energy: 9.5 ± 0.6 kcal/mol

Reactant: O[C@@H]1C[C@@H]2C[C@@H]2CN1
Product: O[C@@H]1CCC[C@@H]2CN21
Barrier: 92.5 ± 0.6 kcal/mol
Reaction energy: 5.6 ± 0.6 kcal/mol

Reactant: C=CC(C)=C=NC=O
Product: CC1=CC/C1=N/C=O
Barrier: 32.7 ± 0.6 kcal/mol
Reaction energy: -5.7 ± 0.6 kcal/mol

Reactant: C=CC(C)=C=NC=O
Product: C/C(C#N)=C/CC=O
Barrier: 39.3 ± 0.6 kcal/mol
Reaction energy: -25.1 ± 0.6 kcal/mol

Reactant: C=CC(C)=C=NC=O
Product: CC1=C2N=COCC12
Barrier: 41.9 ± 0.6 kcal/mol
Reaction energy: 28.4 ± 0.6 kcal/mol

Reactant: C=CC(C)=C=NC=O
Product: C=C1C(C)=C1/N=C\O
Barrier: 55.4 ± 0.7 kcal/mol
Reaction energy: 25.4 ± 0.6 kcal/mol

Reactant: C=C=C(C(Br)=C=O)N(C)OC
Product: C=C1C(=O)C(Br)=C1N(C)OC
Barrier: 12.9 ± 0.8 kcal/mol
Reaction energy: -25.2 ± 0.8 kcal/mol

Reactant: C=C=C(C(Br)=C=O)N(C)OC
Product: C=C/C(=N\C)C(Br)=C=O.C=O
Barrier: 29.8 ± 0.8 kcal/mol
Reaction energy: -36.4 ± 0.8 kcal/mol

Reactant: C=C=C(C(Br)=C=O)N(C)OC
Product: C=NOC.CC#CC(Br)=C=O
Barrier: 49.4 ± 0.8 kcal/mol
Reaction energy: 8.9 ± 0.8 kcal/mol